Calculated reactions (gas phase, no zero-point energy; reactants and products apart; closed-shell steps only)

FCC(NS)[NH2:1].O=C1C(S)=[C:2]1F → [O-]C1=C(S)[C@@:2]1(F)[NH2+:1][C@@H](CF)NS (addition): formed N1-C2; barrier 75 ± 4 kJ/mol, energy change 23 ± 4 kJ/mol

COC1=[C:1]([CH2:2]CCl)[CH2:3]1 → COC(=[C:1]=[CH:2]CCl)[CH3:3] (rearrangement): broken C1-C3, C2-H4; formed C3-H4; barrier 243 ± 2 kJ/mol, energy change -89 ± 2 kJ/mol

C[O:1][C:2]1=[C:3](CCCl)[CH2:4]1 → C[O:1][C:3](CCCl)=[C:2]=[CH2:4] (rearrangement): broken O1-C2, C3-C4; formed O1-C3; barrier 291 ± 9 kJ/mol, energy change -82 ± 2 kJ/mol

ClCC[C:3]1=C([O:2][CH3:1])C1 → ClCC[C:3]1([CH3:1])CC1=[O:2] ([1,3] shift of a group): broken C1-O2; formed C1-C3; barrier 334 ± 9 kJ/mol, energy change -133 ± 2 kJ/mol

C[C:3]1([NH:4]S)CC[N:2]1N=[CH2:1] → C/[C:3](CC/[N:2]=N\[CH3:1])=[N:4]\S (rearrangement): broken N2-C3, N4-H5; formed C1-H5; barrier 175 ± 3 kJ/mol, energy change -5 ± 3 kJ/mol

SN[C:3]1([CH3:4])CC[N:2]1N=[CH2:1] → SN[C:3](CC/[N:2]=N\[CH3:1])=[CH2:4] (rearrangement): broken N2-C3, C4-H5; formed C1-H5; barrier 204 ± 3 kJ/mol, energy change 21 ± 3 kJ/mol

CC1(NS)CC[N:2]1N=[CH2:1] → CC1(NS)CC[NH+:2]1N=[CH-:1] ([1,3] hydrogen shift): broken C1-H3; formed N2-H3; barrier 255 ± 3 kJ/mol, energy change 202 ± 3 kJ/mol

CC1(N[SH:3])CCN1[N:2]=[CH2:1] → CC12CCN1[N:2]([CH3:1])[S:3]N2 (rearrangement): broken S3-H4; formed C1-H4, N2-S3; barrier 322 ± 3 kJ/mol, energy change -21 ± 3 kJ/mol

C/C(=[N:1]\C)[NH:2][CH2:3][OH:4] → CC([NH:1]C)=[NH:2].[CH2:3]=[O:4] (loss of formaldehyde): broken N2-C3, O4-H5; formed N1-H5; barrier 90 ± 2 kJ/mol, energy change 79 ± 2 kJ/mol

C/C(=[N:1]\C)[NH:2]CO → C/C([NH:1]C)=[N:2]\CO ([1,3] hydrogen shift): broken N2-H3; formed N1-H3; barrier 203 ± 2 kJ/mol, energy change 14 ± 2 kJ/mol

C/N=C(\C)[NH:1][CH2:2][OH:3] → C/N=C(\C)[N:1]=[CH2:2].[OH2:3] (loss of water): broken N1-H4, C2-O3; formed O3-H4; barrier 262 ± 2 kJ/mol, energy change 100 ± 2 kJ/mol

C/N=C(\C)N[CH2:1][OH:2] → C/N=C(\C)N[CH:1]=[O:2].[H:3][H:4] (loss of hydrogen): broken C1-H3, O2-H4; formed H3-H4; barrier 369 ± 2 kJ/mol, energy change 70 ± 2 kJ/mol

C/N=[C:1](\[CH3:2])[NH:3]CO → CN=[C:1]=[N:3]CO.[CH4:2] (loss of methane): broken C1-C2, N3-H4; formed C2-H4; barrier 412 ± 2 kJ/mol, energy change 105 ± 2 kJ/mol

C[C@@](NS)(SN)[C@@H:2]([NH:1]C)[NH2:3] → CC(NS)(SN)[CH:2]=[NH:3].C[NH2:1] (loss of methylamine): broken N1-C2, N3-H4; formed N1-H4; barrier 244 ± 3 kJ/mol, energy change 65 ± 3 kJ/mol

C[C@@](NS)(SN)[C@@H:2]([NH:1]C)[NH2:3] → CC(NS)(SN)/[CH:2]=[N:1]\C.[NH3:3] (loss of ammonia): broken N1-H4, C2-N3; formed N3-H4; barrier 251 ± 3 kJ/mol, energy change 68 ± 3 kJ/mol

N=N/[CH:3]=C/[SH:4].O=C1C=N[C:2]1=[C:1]=O → N=N[C@H:3](C=[S:4])[C:1](=O)[C@@H:2]1N=CC1=O (addition): broken S4-H5; formed C1-C3, C2-H5; barrier 114 ± 4 kJ/mol, energy change -93 ± 4 kJ/mol

N/[CH:3]=[CH:2]/[S+]1[BH2-]C1.N=CC1([OH:1])CC1 → N=CC1([O:1][CH:3](N)[CH2:2][S+]2[BH2-]C2)CC1 (addition): broken O1-H4; formed O1-C3, H4-C2; barrier 160 ± 4 kJ/mol, energy change -62 ± 4 kJ/mol

C/[C:1](Cl)=C(\NC[C:3](O)=[O:4])[CH3:2] → C[C:1]1(Cl)C(=[CH2:2])NC[C:3]1(O)[OH:4] (rearrangement): broken C2-H5; formed C1-C3, O4-H5; barrier 207 ± 3 kJ/mol, energy change 25 ± 3 kJ/mol

C/C(=[C:1](/C)Cl)[NH:2][CH2:3]C(O)=[O:4] → CC([C:1](C)(Cl)[O:4]C(O)=[CH2:3])=[NH:2] ([3,3] sigmatropic shift): broken N2-C3; formed C1-O4; barrier 225 ± 3 kJ/mol, energy change 93 ± 3 kJ/mol

C/C(=[C:1](/C)Cl)[NH:2]C[C:3](O)=[O:4] → CC1=[N:2]C[C:3](O)([OH:4])[C:1]1(C)Cl (rearrangement): broken N2-H5; formed C1-C3, O4-H5; barrier 267 ± 3 kJ/mol, energy change -12 ± 3 kJ/mol

C/[C:2](NC[C:3](O)=[O:4])=C(\Cl)[CH3:1] → C[C@:2]1(C(Cl)=[CH2:1])NC[C@H:3](O)[O:4]1 (rearrangement): broken C1-H5; formed C2-O4, C3-H5; barrier 307 ± 3 kJ/mol, energy change 61 ± 3 kJ/mol

C/C(Cl)=C(/C)N[CH2:1][C:2](=O)[OH:3] → C/C(Cl)=C(/C)N[CH3:1].O=[C:2]=[O:3] (loss of carbon dioxide): broken C1-C2, O3-H4; formed C1-H4; barrier 338 ± 3 kJ/mol, energy change -18 ± 3 kJ/mol